Computed reactant, transition state and product (gas phase, no zero-point energy; from a machine-learned potential, ±6 kJ/mol)

COC(=O)C(O)/C=C/C(=O)Cl → COC(=O)C(O)C=C=C=O.Cl (loss of hydrogen chloride)

Start (Å)
C -1.26 0.41 0.68
O -2.39 -0.35 0.34
C -0.30 -0.41 1.50
C 1.02 -0.47 1.32
C 1.83 -1.34 2.20
O 1.44 -2.00 3.11
C -0.57 1.02 -0.52
O 0.05 2.05 -0.49
O -0.68 0.24 -1.60
C -0.02 0.73 -2.77
Cl 3.55 -1.34 1.75
H -1.62 1.24 1.29
H -2.14 -0.94 -0.38
H -0.76 -1.00 2.28
H 1.55 0.10 0.57
H -0.44 1.69 -3.06
H -0.20 -0.02 -3.54
H 1.04 0.84 -2.58

Saddle point (Å), 196 kJ/mol above the start
C -1.44 0.46 0.62
O -2.46 -0.43 0.22
C -0.61 -0.22 1.68
C 0.73 -0.29 1.64
C 1.44 -1.01 2.59
O 2.10 -1.53 3.33
C -0.55 0.95 -0.52
O 0.06 1.98 -0.47
O -0.53 0.07 -1.51
C 0.41 0.36 -2.57
Cl 2.86 -0.77 -0.23
H -1.91 1.34 1.06
H -2.12 -0.93 -0.53
H -1.20 -0.72 2.45
H 1.49 -0.08 0.77
H 0.19 1.35 -2.98
H 0.25 -0.41 -3.31
H 1.42 0.31 -2.17

Product (Å), 157 kJ/mol from the start
C -1.49 0.45 0.66
O -2.60 -0.29 0.22
C -0.75 -0.32 1.73
C 0.57 -0.48 1.78
C 1.38 -1.11 2.61
O 2.27 -1.58 3.18
C -0.55 0.86 -0.46
O 0.14 1.84 -0.44
O -0.58 -0.03 -1.46
C 0.29 0.27 -2.57
Cl 3.31 0.02 -0.23
H -1.87 1.38 1.10
H -2.30 -0.90 -0.45
H -1.42 -0.75 2.46
H 2.21 0.05 0.46
H 0.02 1.23 -3.00
H 0.15 -0.53 -3.28
H 1.33 0.31 -2.22

Changing bonds at start, saddle and product (Å; atoms numbered as listed): C4–H15 1.08, 1.17, 2.17; C5–Cl11 1.78, 3.16, 3.61; Cl11–H15 2.74, 1.84, 1.29


COCC(C)(N=S)C(C)=O → C=C=O.COC/C(C)=N/S (loss of ketene)

Start (Å)
C 1.78 2.33 0.82
O 0.91 1.22 0.80
C 0.13 1.21 -0.37
C -0.62 -0.12 -0.41
C -1.42 -0.35 0.86
N -1.41 -0.06 -1.65
S -2.74 -0.89 -1.79
C 0.40 -1.26 -0.69
C 0.02 -2.65 -0.24
O 1.43 -1.03 -1.26
H 2.49 2.29 -0.01
H 1.22 3.27 0.77
H 2.33 2.29 1.76
H 0.75 1.29 -1.26
H -0.60 2.03 -0.36
H -1.99 -1.27 0.82
H -0.75 -0.36 1.71
H -2.13 0.48 0.99
H 0.72 -3.36 -0.67
H 0.06 -2.70 0.85
H -1.00 -2.89 -0.54

Saddle point (Å), 152 kJ/mol above the start
C 1.82 2.22 0.80
O 0.91 1.15 0.73
C -0.01 1.32 -0.33
C -0.96 0.16 -0.36
C -1.60 -0.21 0.95
N -1.28 -0.28 -1.54
S -2.40 -1.54 -1.71
C 0.91 -1.55 -0.80
C 0.10 -2.62 -0.37
O 1.74 -0.91 -1.23
H 2.42 2.29 -0.11
H 1.29 3.17 0.95
H 2.47 2.04 1.65
H 0.51 1.39 -1.29
H -0.57 2.26 -0.18
H -2.18 -1.12 0.85
H -0.84 -0.31 1.73
H -2.27 0.60 1.26
H 0.46 -3.55 -0.78
H 0.05 -2.61 0.72
H -1.00 -2.43 -0.82

Product (Å), 15 kJ/mol from the start
C 1.49 2.21 0.80
O 0.57 1.14 0.72
C -0.27 1.27 -0.41
C -1.12 0.04 -0.51
C -1.84 -0.41 0.72
N -1.16 -0.53 -1.65
S -2.05 -1.92 -1.97
C 1.91 -1.33 -0.57
C 1.39 -2.30 0.16
O 2.37 -0.48 -1.21
H 2.13 2.23 -0.09
H 0.97 3.17 0.88
H 2.10 2.05 1.68
H 0.32 1.36 -1.33
H -0.91 2.16 -0.30
H -2.92 -0.47 0.54
H -1.50 -1.41 1.02
H -1.65 0.27 1.55
H 0.94 -3.14 -0.34
H 1.42 -2.21 1.23
H -2.61 -2.21 -0.79

Changing bonds at start, saddle and product (Å; atoms numbered as listed): C4–C8 1.56, 2.57, 3.32; C9–H21 1.09, 1.20, 4.11; S7–H21 2.93, 1.88, 1.35